Calculated reactions, lowest barriers found (gas phase, electronic energies; reactants and products apart; closed-shell steps only; machine-learned potential, ±0.03 eV)

# CCO/C(CN)=N/O

| product | barrier (eV) | reaction energy (eV) |
|---|---|---|
| C=C(N=O)OCC.N | 2.25 | 1.38 |
| CCO/C(=C/N)N=O.[H][H] | 3.03 | 2.00 |
| CCOC(CN)N=O | 3.53 | 0.93 |

* * *

# C=CC1=CB1.S=C1SC12CS2

| product | barrier (eV) | reaction energy (eV) |
|---|---|---|
| B1C2=CCS[C@@]3(S[C@@]34CS4)[C@H]12 | 0.95 | -0.69 |
| C1=C2[BH-]3SC4(CS4)C(=[S+]C1)C32 | 1.00 | -1.78 |
| B1C2=CCS[C@@]3(S[C@]34CS4)[C@@H]12 | 1.03 | -0.70 |

* * *

# NC/C=C\CF.O=C1OOC1=O

| product | barrier (eV) | reaction energy (eV) |
|---|---|---|
| N/C=C/C(CF)C(=O)OOC=O | 2.32 | -1.45 |

* * *

# BC(C(C)=C=C)=C(C)C

| product | barrier (eV) | reaction energy (eV) |
|---|---|---|
| B/C(C(=C)C)=C(\C)C=C | 1.34 | -0.53 |
| B[C@@]1(C(=C)C)C(=C)[C@H]1C | 2.70 | 0.29 |
| BC1=C(C)C(=C)CC1C | 2.72 | -1.49 |
| B/C(=C(/C)C#C)C(C)C | 3.43 | 0.16 |

* * *

# C#C/C=C1\NC(C)(F)NO1

| product | barrier (eV) | reaction energy (eV) |
|---|---|---|
| C=C=CC1=NC(C)(F)NO1 | 1.70 | -0.42 |

* * *

# COC(CS)/N=C\N

| product | barrier (eV) | reaction energy (eV) |
|---|---|---|
| CO[C@@H]1CS[C@H](N)N1 | 1.12 | -0.17 |
| CO.N=C/N=C/CS | 1.36 | 0.96 |
| COC1CSC=N1.N | 1.87 | 0.14 |
| CO/C=N/C=N.CS | 2.57 | 0.73 |
| C=O.NC/N=C\CS | 2.71 | 1.22 |
| C=C(/N=C\N)OC.S | 3.16 | 0.78 |